Computed reactions, easiest found (gas phase, electronic energies; products apart; machine-learned potential)

product, reaction energy, barrier (kcal/mol)

# C=C=C(CO)OCN
C=CC(=O)CO.C=N	-7.2 ± 0.6	34.5 ± 0.6
C=C=C(O)CO.C=N	20.3 ± 0.6	44.2 ± 0.6

# N#COC1=NCCP1
N#CN1CCPC1=O	-23.4 ± 0.6	38.2 ± 0.6  ([1,3] shift of a group)
C1=NCCP=1.N=C=O	39.9 ± 2.1	58.8 ± 0.6  (loss of isocyanic acid)
N#COC1N2CCP12	27.2 ± 0.6	61.7 ± 2.1
C=N/C(OC#N)=P\C	23.2 ± 0.6	87.2 ± 0.6

# C=NC(OC)/C(O)=C(/C)S
CO[C@H]1NC[C@@](C)(S)C1=O	-22.7 ± 0.7	43.1 ± 0.7
COC1=NC[C@](C)(S)[C@H]1O	-26.5 ± 0.7	73.3 ± 0.7
C.C=NC(OC)C(O)=C=S	32.4 ± 0.7	105.5 ± 0.7  (loss of methane)

# C=C=NNC(C)(O)O
C=C=NNC(C)=O.O	-0.6 ± 0.6	39.2 ± 0.6  (loss of water)
C=C=NN.CC(=O)O	-0.5 ± 0.6	41.1 ± 0.6  (loss of acetic acid)
CC1=NNC(C)(O)O1	-36.2 ± 0.6	41.7 ± 0.6
C=C=N/N=C(/C)O.O	2.0 ± 0.6	46.5 ± 0.6  (loss of water)
C=CN=N.CC(=O)O	-8.7 ± 0.6	48.7 ± 0.6  (loss of acetic acid)
C=C=N/N=C(\C)O.O	5.1 ± 0.6	55.8 ± 0.6  (loss of water)
CC(=N)O.N#CCO	-28.8 ± 0.6	63.5 ± 0.6